Calculated reactions, lowest barriers found (gas phase, no zero-point energy; reactants and products apart; from a machine-learned potential)

C=C=CSC(=C)CF
→ C#CCCC(=S)CF: reaction energy -14 ± 2 kJ/mol, activation energy 103 ± 2 kJ/mol
→ C=C1[CH-][S+]=C(CF)C1: reaction energy -20 ± 2 kJ/mol, activation energy 132 ± 2 kJ/mol
→ C#CCF.C=CC=S: reaction energy +96 ± 2 kJ/mol, activation energy 255 ± 2 kJ/mol

CC1=C2[CH-][N+]12C.CNO/C=N/O
→ CNO/C=N/OC1=C(C)N(C)C1: reaction energy -432 ± 4 kJ/mol, activation energy 0 ± 4 kJ/mol

CN(C)c1nnc(F)o1.COC1=CCP1
→ CO[C@@]12PC[C@@H]1[C@@]1(F)N=N[C@]2(N(C)C)O1: reaction energy -53 ± 5 kJ/mol, activation energy 94 ± 4 kJ/mol
→ COC1=CCP1C1(F)NN=C(N(C)C)O1: reaction energy -78 ± 4 kJ/mol, activation energy 181 ± 4 kJ/mol

CC[C@@H](C)[C@@](C)(Cl)C(C)=O
→ C=C(C(C)=O)C(C)CC.Cl: reaction energy +71 ± 3 kJ/mol, activation energy 222 ± 3 kJ/mol
→ C=C(O)[C@](C)(Cl)[C@H](C)CC: reaction energy +58 ± 3 kJ/mol, activation energy 300 ± 3 kJ/mol
→ C[C@@H]1CC[C@@](C)(O)[C@]1(C)Cl: reaction energy -27 ± 3 kJ/mol, activation energy 316 ± 3 kJ/mol
→ C[C@@H]1CCO[C@@H](C)[C@]1(C)Cl: reaction energy +6 ± 3 kJ/mol, activation energy 385 ± 9 kJ/mol